Calculated reactions (gas phase, no zero-point energy; relative to separate molecules)

Reactant: O=C(O)Cc1ccccc1.O=CO
Product: O=COC(O)(O)Cc1ccccc1
Barrier: 167 ± 2 kJ/mol

Reactant: O=C(O)Cc1ccccc1.O=CO
Product: O=C(Cc1ccccc1)OC(O)O
Barrier: 180 ± 2 kJ/mol

Reactant: O=C(O)Cc1ccccc1.O=CO
Product: O=COC1(CC(=O)O)C=CC=CC1
Barrier: 209 ± 2 kJ/mol

Reactant: O=C(O)Cc1ccccc1.O=CO
Product: O=COC1C=C(CC(=O)O)C=CC1
Barrier: 220 ± 2 kJ/mol

Reactant: O=C(O)Cc1ccccc1.O=CO
Product: O=CO[C@@H]1C=CC=C[C@H]1CC(=O)O
Barrier: 220 ± 2 kJ/mol

Reactant: O=C(O)Cc1ccccc1.O=CO
Product: O=C(O)CC1=CCC=CC1C(=O)O
Barrier: 242 ± 2 kJ/mol

Reactant: O=C(O)Cc1ccccc1.O=CO
Product: O=COC1C=CC(CC(=O)O)=CC1
Barrier: 265 ± 2 kJ/mol

Reactant: O=C(O)Cc1ccccc1.O=CO
Product: Cc1ccccc1.O=COC(=O)O
Barrier: 357 ± 2 kJ/mol

Reactant: O=C(O)CC(F)(F)F.O=CO
Product: O=COC(O)(O)CC(F)(F)F
Barrier: 67 ± 3 kJ/mol

Reactant: O=C(O)CC(F)(F)F.O=CO
Product: O=C(CC(F)(F)F)OC(O)O
Barrier: 160 ± 3 kJ/mol

Reactant: O=C(O)CC(F)(F)F.O=CO
Product: O.O=COC(=O)CC(F)(F)F
Barrier: 203 ± 3 kJ/mol

Reactant: CCCC(=O)O.O=CO
Product: CCCC(O)(O)OC=O
Barrier: 71 ± 2 kJ/mol

Reactant: COCCC(=O)O.O=CO
Product: COCCC(O)(O)OC=O
Barrier: 63 ± 2 kJ/mol

Reactant: COCCC(=O)O.O=CO
Product: COCCC(=O)C(=O)O.O
Barrier: 314 ± 2 kJ/mol

Reactant: COCCC(=O)O.O=CO
Product: COCCC(O)OC(=O)O
Barrier: 358 ± 2 kJ/mol

Reactant: CC(=O)CCC(=O)O.O=CO
Product: CC(=O)CCC(=O)OC(O)O
Barrier: 64 ± 2 kJ/mol

Reactant: CC(=O)CCC(=O)O.O=CO
Product: CC(=O)C/C=C(\O)OC(O)O
Barrier: 194 ± 2 kJ/mol

Reactant: O=C(O)Cc1ccc(F)cc1.O=CO
Product: O=COC(O)(O)Cc1ccc(F)cc1
Barrier: 147 ± 4 kJ/mol

Reactant: O=C(O)Cc1ccc(F)cc1.O=CO
Product: O=COC1CC(F)=CC=C1CC(=O)O
Barrier: 210 ± 4 kJ/mol

Reactant: O=C(O)Cc1ccc(F)cc1.O=CO
Product: O=COC1(CC(=O)O)C=CC(F)=CC1
Barrier: 214 ± 4 kJ/mol

Reactant: O=C(O)Cc1ccc(F)cc1.O=CO
Product: O=C(O)CC1=C[C@@H]2O[C@H](O)[C@H]1C=C2F
Barrier: 234 ± 4 kJ/mol